Ring closure (ring of 4), calculated barrier (gas phase, electronic energies; closed-shell steps only; from a machine-learned potential, ±0.5 kcal/mol)

(barrier; kcal/mol)
- C=C(C)C(=C)C(C)(C)O → CC1=C(C(C)(C)O)CC1: 43
- C=C1BOC(=O)OC1=S → O=C1OBC2=C(O1)SC2: 28
- C=CC1=CNC1 → C1=C2CNC2C1: 56
- C=C1C(=S)C=CC1(C)O → CC1(O)C=CC2=C1CS2: 48
- N=CN=C1CCC1 → C1=NC2(CCC2)N1: 49
- C=C/C(S)=C\C#N → N#CC1CC=C1S: 46